Computed reactions, easiest found (electronic energies, gas phase; relative to the pair in contact; products in contact; closed-shell steps only; ±0.6 kcal/mol)

# O=C(O)CB(O)O.[Cl-]

| product | barrier (kcal/mol) | reaction energy (kcal/mol) | kind |
|---|---|---|---|
| Cl.O=C([O-])CB(O)O | 68 | +36 |  |
| O.O=[B-](O)CCl.[C-]#[O+] | 85 | +63 | loss of water |